Calculated reactions, lowest barriers found (gas phase, no zero-point energy; reactants and products apart; closed-shell steps only)

reaction, reaction energy, barrier (kcal/mol)
CSCCNC(O)F -> CSCCNC=O.F | -2.1 ± 0.6 | 22.4 ± 0.6
CSCCNC(O)F -> CSCCN.O=CF | +10.7 ± 0.6 | 37.8 ± 0.6
CSCCNC(O)F -> CSCC/N=C\O.F | +13.4 ± 0.6 | 38.2 ± 0.6
CSCCNC(O)F -> CSCC/N=C/F.O | +17.0 ± 0.6 | 65.7 ± 0.6
C=C=C(C=O)SC -> C#C/C(=C\O)SC | +7.2 ± 0.5 | 45.3 ± 0.5
C=C=C(C=O)SC -> CC#CSC.[C-]#[O+] | +2.2 ± 0.5 | 47.5 ± 0.5
C=C=C(C=O)SC -> C=S.CC#CC=O | +30.3 ± 0.5 | 49.3 ± 0.5
C=C=C(C=O)SC -> C=C=C=CO.C=S | +46.5 ± 0.5 | 60.2 ± 0.5
C=C=C(C=O)SC -> C.C#CC(=S)C=O | +24.2 ± 0.5 | 84.6 ± 0.5
COC(=O)[SiH2]Cl.FB(F)F -> COC(=O)[SiH2]F.FB(F)Cl | +6.6 ± 0.7 | 27.2 ± 0.7
CC1CC(=S)C(=O)N=C1N=O -> CC1=C([NH+]=O)N=C([O-])C(=S)C1 | +16.6 ± 2.1 | 52.9 ± 2.1
CC1CC(=S)C(=O)N=C1N=O -> CC1=C(N=O)N=C(O)C(=S)C1 | -4.1 ± 0.8 | 78.7 ± 2.1
CC1CC(=S)C(=O)N=C1N=O -> O=NC1=NC(O)=C2CC1CS2 | +25.4 ± 2.1 | 93.8 ± 2.2
C=NC(C)(CO)COC -> C/N=C(\C)COC.C=O | +19.4 ± 0.6 | 48.7 ± 0.6
C=NC(C)(CO)COC -> COCC1(C)COCN1 | -8.2 ± 0.6 | 59.2 ± 0.6
C=NC(C)(CO)COC -> C=NC(C)COC.C=O | +21.8 ± 0.6 | 96.2 ± 0.6
C=CS[C@H](C)[C@@H](C)C=N -> C/C=C(\C)C=N.CC=S | +13.9 ± 0.6 | 42.2 ± 0.6
C=CS[C@H](C)[C@@H](C)C=N -> C=CC(C)C=N.CC=S | +21.3 ± 0.6 | 47.0 ± 0.6
CC(=O)O.CC(C)[SiH2]Cl -> CC(=O)O[SiH2]C(C)C.Cl | +3.1 ± 0.6 | 31.4 ± 0.6
CC(=O)O.CC(C)[SiH2]Cl -> CC(C)[Si@H](Cl)O[C@H](C)O | -29.6 ± 0.6 | 31.7 ± 0.6
CC(=O)O.CC(C)[SiH2]Cl -> CC(C)[Si@H](Cl)O[C@@H](C)O | -29.4 ± 0.6 | 31.9 ± 0.6
CC(=O)O.CC(C)[SiH2]Cl -> CC(=O)Cl.CC(C)[SiH2]O | +12.3 ± 0.6 | 39.2 ± 0.6
CC(=O)O.CC(C)[SiH2]Cl -> CC(C)[SiH](O)Cl.CC=O | -18.7 ± 0.6 | 40.9 ± 0.6
CC(=O)O.CC(C)[SiH2]Cl -> CC(=O)O[SiH](Cl)C(C)C.[H][H] | -18.6 ± 0.6 | 44.9 ± 0.6
CC(=O)O.CC(C)[SiH2]Cl -> CC(=O)[SiH](Cl)C(C)C.O | +9.3 ± 0.6 | 73.4 ± 0.7
CP(C)[SiH2]Cl.P -> CPC.P[SiH2]Cl | +0.6 ± 0.4 | 55.7 ± 0.4
CP(C)[SiH2]Cl.P -> CP(C)[SiH](P)Cl.[H][H] | -2.1 ± 0.4 | 57.9 ± 0.4
CP(C)[SiH2]Cl.P -> CP(C)[SiH3].PCl | +24.5 ± 0.4 | 71.5 ± 0.4